[1,3] hydrogen shift, calculated barrier and reaction energy (gas phase, electronic energies; closed-shell steps only)

barrier, reaction energy in kJ/mol
- CCCC(CC)(N=O)C(=O)S → CCCC(CC)(N=O)C(O)=S: 128 ± 3, 7 ± 3
- S=C1CNCN1 → SC1=NCNC1: 172 ± 2, 37 ± 2
- C=C(CC)C(N)=C=C=O → C=C(CC)C(=N)C=C=O: 179 ± 3, -22 ± 3
- CC[C@@]1(C(N)=O)C[C@@H](C)C1 → CC[C@@]1(C(=N)O)C[C@@H](C)C1: 187 ± 3, 46 ± 3
- C=C(O)NN(CC)CC → CCN(CC)NC(C)=O: 193 ± 3, -92 ± 3
- C/C=C(/NC)N(CC)CO → C/C=C(/[N-]C)[NH+](CC)CO: 193 ± 3, 132 ± 3
- CCOCOCC=S → CCOCO/C=C/S: 240 ± 2, -9 ± 2
- CCB(CC)N(C)C → C=[N+](C)[BH-](CC)CC: 259 ± 2, 133 ± 2
- NOC(=O)CC=O → NOC(=O)/C=C\O: 266 ± 2, -17 ± 2
- C=C(N)C1=NC1 → C=C(N)C1=CN1: 268 ± 2, 143 ± 2
- CC(C)(C)/N=N/CO → CC(C)(C)N/N=C/O: 271 ± 2, -16 ± 2
- NC[C@H](Br)[C@](N)(O)ON → NOC(N)(O)[C-](Br)C[NH3+]: 276 ± 3, 252 ± 3
- [NH2+]=CN[B-](F)(F)F → [NH3+]/C=N/[B-](F)(F)F: 282 ± 2, 212 ± 2
- C=C1C(=O)COC1=O → C=C1C(=O)OC=C1O: 335 ± 1, 45 ± 1
- NSC1=C/C(=N\CO)C1 → NSC1=CC(NCO)=C1: 353 ± 3, 151 ± 3